Addition: 6 computed examples (gas phase, no zero-point energy; relative to separate molecules; closed-shell steps only; from a machine-learned potential)

reaction energy in kcal/mol
C=C(F)C1CC1.NC(F)C(=O)Cl>>CC(F)(O/C(Cl)=C(/N)F)C1CC1  -4 ± 1
CC(F)CC=N.O=NC=C1CC1>>N=CC[C@H](F)C[C@H](N=O)C1CC1  -30 ± 2
CNCSS.O=C=C1C2NN12>>CNCSS/C(O)=C1\C2NN12  -29 ± 1
C/C=C(\F)N=O.C=CCCC=S>>C=C[C@](F)(N=O)[C@@H](C)CCC=S  -22 ± 1
C=CN(N)CCl.FC1=C2CC12F>>C[C@H](N(N)CCl)[C@]1(F)C2=C[C@@]21F  -21 ± 1
C/C=C(\F)N=O.C=CCCC=S>>C/C=C(\F)NOC/C=C/CC=S  -18 ± 1